Easiest reactions found, calculated (electronic energies, gas phase; reactants and products apart; closed-shell steps only)

Reactions of CC/N=C\Cl.ClC1C=NO1
- C/C=N/[C@@H](Cl)[C@H]1NO[C@@H]1Cl: barrier 123 ± 3 kJ/mol; ΔE -84 ± 3 kJ/mol
- C/C=N/[C@@H](Cl)N1C[C@H](Cl)O1: barrier 132 ± 3 kJ/mol; ΔE -72 ± 3 kJ/mol
- C/C=N/[C@@H](Cl)[C@@H]1NO[C@@H]1Cl: barrier 156 ± 3 kJ/mol; ΔE -81 ± 3 kJ/mol

Reactions of CCC(CC)(C[SiH3])C(C)=O
- CCC1(CC)C[SiH2]OC1C: barrier 192 ± 3 kJ/mol; ΔE -127 ± 3 kJ/mol
- C=C(O)C(CC)(CC)C[SiH3]: barrier 286 ± 3 kJ/mol; ΔE 52 ± 3 kJ/mol
- CCC(C=O)(CC)C[SiH2]C: barrier 325 ± 3 kJ/mol; ΔE -20 ± 3 kJ/mol

Reactions of C#CC(Cl)CC.F[C@@H]1C[C@H]1[SiH3]
- C=C([SiH2][C@@H]1C[C@H]1F)[C@@H](Cl)CC: barrier 186 ± 3 kJ/mol; ΔE -193 ± 3 kJ/mol
- CC[C@H](Cl)/C=C\[SiH2][C@@H]1C[C@H]1F: barrier 211 ± 3 kJ/mol; ΔE -192 ± 3 kJ/mol

Reactions of C=C1CCCC(=O)C1C
- C/C=C(/C)CCC=C=O: barrier 288 ± 8 kJ/mol; ΔE 108 ± 2 kJ/mol
- C/C=C(\C)CCC=C=O: barrier 289 ± 8 kJ/mol; ΔE 109 ± 2 kJ/mol
- C=CCCCC(=O)C=C: barrier 357 ± 9 kJ/mol; ΔE 101 ± 2 kJ/mol
- C[C@@]12C[C@@H]1CCCC2=O: barrier 433 ± 2 kJ/mol; ΔE 23 ± 2 kJ/mol

Reactions of C=CC=C.CSC1CS1
- C=CCCC1(SC)CS1: barrier 332 ± 3 kJ/mol; ΔE -93 ± 3 kJ/mol

Reactions of C1CS1.C=CN(C)C
- C=C[N+](C)(C)CC[S-]: barrier 210 ± 2 kJ/mol; ΔE 83 ± 2 kJ/mol
- CN(C)C1CCCS1: barrier 221 ± 3 kJ/mol; ΔE -159 ± 2 kJ/mol
- C[C@@H]([C@H]1CS1)N(C)C: barrier 267 ± 2 kJ/mol; ΔE -91 ± 2 kJ/mol

Reactions of CSC1CS1.Cl
- CSC(S)CCl: barrier 204 ± 2 kJ/mol; ΔE -59 ± 2 kJ/mol

Reactions of C=CC(=C)C.CP(C)C1CS1
- C=C(C)C(C)S/C=C/P(C)C: barrier 200 ± 3 kJ/mol; ΔE -83 ± 3 kJ/mol
- CC(C)=CCCP(C)C1CS1: barrier 229 ± 9 kJ/mol; ΔE -86 ± 3 kJ/mol
- CC(C)=CC[C@@H]1S[C@H]1P(C)C: barrier 230 ± 3 kJ/mol; ΔE -102 ± 3 kJ/mol
- C=CC(C)(C)C1(P(C)C)CS1: barrier 322 ± 3 kJ/mol; ΔE -79 ± 3 kJ/mol

Reactions of CCN=C=C=O
- C=C.N#CC=O: barrier 107 ± 2 kJ/mol; ΔE -53 ± 2 kJ/mol
- CCC(=O)C#N: barrier 187 ± 9 kJ/mol; ΔE -202 ± 2 kJ/mol

Reactions of C=C(C=O)CCl.CN=C=C(Cl)Cl
- CN1[C]C(Cl)(Cl)CC1(C=O)CCl: barrier 63 ± 4 kJ/mol; ΔE -86 ± 4 kJ/mol
- C=NC(CC(C=O)CCl)=C(Cl)Cl: barrier 100 ± 4 kJ/mol; ΔE -146 ± 4 kJ/mol
- CN(C=C(Cl)Cl)C/C(C=O)=C/Cl: barrier 180 ± 4 kJ/mol; ΔE -97 ± 4 kJ/mol

Reactions of CCO.N#CC1CS1
- CCOC(=N)C1CS1: barrier 208 ± 2 kJ/mol; ΔE -70 ± 2 kJ/mol

Reactions of C#N.COC(=O)C1CS1
- CO/C(OC=N)=C1\CS1: barrier 233 ± 3 kJ/mol; ΔE 125 ± 3 kJ/mol